Easiest reactions found, calculated (gas phase, no zero-point energy; reactants and products apart; closed-shell steps only)

product, barrier, reaction energy (kJ/mol)

**C=C1OCC(N=O)O1**
C=C([O-])OCC=[N+]=O	179 ± 9	83 ± 9  (ring opening)
C=C1OC/C(=N\O)O1	262 ± 2	-78 ± 2  ([1,3] hydrogen shift)
C=C1OCC([O-])[N+]1=O	274 ± 2	125 ± 3  ([1,3] shift of a group)
C=C1OC=NO1.C=O	285 ± 3	1 ± 2  (loss of formaldehyde)
CC(=O)OCC#[N+][O-]	325 ± 2	-92 ± 2

**C[C@@H]1CNCS[C@]1(C)F**
C=NC[C@@H](C)[C@@](C)(F)S	192 ± 3	78 ± 3
C[C@H](CNC=S)[C@@H](C)F	319 ± 9	9 ± 3
C/C(F)=C(\C)CNCS	321 ± 9	93 ± 3
C=C(F)C(C)CNCS	332 ± 3	98 ± 3
C=NCSC(C)(F)CC	467 ± 3	81 ± 3
CC[C@H]1NCS[C@]1(C)F	498 ± 3	6 ± 3

**NC1=NCCN=C1**
N=C1C=NCCN1	202 ± 2	0 ± 2  ([1,3] hydrogen shift)
NC1=CN=CCN1	216 ± 2	23 ± 2  ([1,5] hydrogen shift)
NC1=CNCC=N1	218 ± 2	42 ± 2  ([1,5] hydrogen shift)
N[C@@H]1[C@H]2N=CCN12	289 ± 2	103 ± 2
N[C-]1C=NCC=[NH+]1	295 ± 2	120 ± 2  ([1,2] hydrogen shift)
[NH3+]C1=CN=CC[N-]1	412 ± 2	201 ± 2  ([1,5] hydrogen shift)
C=NCCN=C=N	425 ± 2	90 ± 2

**C=C1SC1(F)NCO**
C=C([S-])/C(F)=[NH+]/CO	41 ± 2	-5 ± 2  (ring opening)
C=C1S/C1=N\CO.F	201 ± 2	55 ± 2  (loss of hydrogen fluoride)
C=C1SC1(N)F.C=O	211 ± 2	77 ± 2  (loss of formaldehyde)
C=NC1(F)SC1=C.O	235 ± 2	58 ± 2  (loss of water)

**COBr**
Br.C=O	265 ± 1	-82 ± 1  (loss of hydrogen bromide)

**N#CC1(N=O)OC=CS1**
N#CC1=NOC(C=S)O1	95 ± 3	-50 ± 3  ([3,3] sigmatropic shift)
N#CC1=NOC(C=O)S1	135 ± 3	-94 ± 3  ([3,3] sigmatropic shift)
O=NC1=C=NC(C=S)O1	353 ± 9	255 ± 9  ([3,3] sigmatropic shift)

**CC#C/C(Cl)=N/C(C)=C(/F)Br**
CC#C[C@@]1(Cl)N=C(C)[C@@]1(F)Br	180 ± 3	15 ± 3  (ring closure (ring of 4))
C=C=C=C(Cl)N/C(C)=C(/F)Br	253 ± 3	68 ± 3  ([1,5] hydrogen shift)

**CNN(C)C#N.OC(Cl)SSS**
CNN(C)C(=N)SSSC(O)Cl	103 ± 4	-98 ± 4  (addition)
CNN(C)C(=N)C(O)(Cl)SSS	265 ± 4	-85 ± 4  (addition)